Calculated reactions, lowest barriers found (gas phase, no zero-point energy; reactants and products apart; closed-shell steps only; from a machine-learned potential)

Reactant: CSN=C=C=S.N=COC(=O)Cl
Product: CS/N=C(\Cl)C(=S)C(=O)OC=N
Barrier: 27.5 ± 2.2 kcal/mol
Reaction energy: -40.2 ± 2.2 kcal/mol

Reactant: C[C@H]1C[C@@H]([C@H](C)O)CN1
Product: C.C[C@H](O)[C@@H]1CC=NC1
Barrier: 86.5 ± 2.1 kcal/mol
Reaction energy: 14.3 ± 0.6 kcal/mol

Reactant: C[C@H]1C[C@@H]([C@H](C)O)CN1
Product: C.C[C@H](O)[C@@H]1C=CNC1
Barrier: 91.2 ± 2.1 kcal/mol
Reaction energy: 19.0 ± 0.6 kcal/mol

Reactant: C[C@H]1C[C@@H]([C@H](C)O)CN1
Product: C/C(O)=C/CNC(C)C
Barrier: 92.9 ± 2.1 kcal/mol
Reaction energy: 8.8 ± 0.6 kcal/mol

Reactant: C[C@H]1C[C@@H]([C@H](C)O)CN1
Product: C[C@@H]1C[C@H]2C[C@@H]1CN2.O
Barrier: 104.0 ± 2.1 kcal/mol
Reaction energy: 6.5 ± 0.6 kcal/mol

Reactant: C[C@H]1C[C@@H]([C@H](C)O)CN1
Product: C=N[C@@H](C)CC[C@H](C)O
Barrier: 108.4 ± 0.6 kcal/mol
Reaction energy: 14.7 ± 0.6 kcal/mol